Computed reactant, transition state and product (gas phase, electronic energies; ±1.3 kJ/mol)

O=CC1(CO)CC1=O → O=C=C/C(=C\O)CO

14
reactant, positions in Å
O -2.52 0.32 0.41
C -1.62 -0.33 -0.07
C -0.18 -0.12 0.24
C 0.80 -0.58 -0.80
O 0.68 0.29 -1.91
C 0.14 1.14 1.10
C 0.23 -0.18 1.68
O 0.49 -0.91 2.59
H -1.83 -1.16 -0.77
H 1.82 -0.56 -0.38
H 0.57 -1.61 -1.08
H 1.26 -0.02 -2.61
H -0.74 1.73 1.34
H 1.05 1.68 0.87

14
transition state, 91 kJ/mol above the reactant
O -0.89 0.78 2.26
C -1.26 0.42 1.10
C -0.33 0.11 0.12
C -0.57 -0.24 -1.29
O -0.06 0.80 -2.13
C 1.05 0.36 0.71
C 1.51 -0.93 0.88
O 1.78 -2.03 1.04
H -2.32 0.38 0.86
H -1.64 -0.36 -1.43
H -0.09 -1.19 -1.57
H -0.13 0.52 -3.04
H 0.57 0.68 1.79
H 1.75 1.07 0.29

14
product, -52 kJ/mol relative to the reactant
O -0.89 0.38 2.32
C -1.16 0.24 1.00
C -0.26 0.07 0.02
C -0.69 -0.04 -1.40
O -0.11 1.03 -2.13
C 1.20 0.02 0.29
C 1.72 -0.90 1.08
O 2.17 -1.70 1.79
H -2.22 0.28 0.80
H -1.79 -0.00 -1.45
H -0.36 -1.00 -1.82
H -0.18 0.84 -3.06
H 0.07 0.46 2.42
H 1.88 0.68 -0.23

Changing bonds at start, saddle and product (Å; atoms numbered as listed): C3–C7 1.50, 2.24, 2.44; C6–H13 1.08, 1.22, 2.44; O1–H13 2.45, 1.54, 0.96